Loss of methylamine, calculated barrier and reaction energy (gas phase, no zero-point energy; products apart; closed-shell steps only; from a machine-learned potential, ±0.6 kcal/mol)

barrier, reaction energy in kcal/mol
CNC(O)C(N)(N)Cl>>CN.NC(N)(Cl)C=O  39.6  18.2
CNC1(C)C=CCCS1>>CC1=CC=CCS1.CN  49.4  12.8
NC[SiH2]SCO>>C1O[SiH2]S1.CN  52.9  -5.0
CNC1(C)C=CCCS1>>C=C1C=CCCS1.CN  67.9  15.0
CCC(CC)=NOCN>>C/C=C(/CC)N=O.CN  70.0  36.8
CCC(NC)C(=N)C(C)C>>C/C=C/C(=N)C(C)C.CN  74.0  18.7
C=CCC(O)CN>>C=CCC=O.CN  93.6  19.0